Computed reactions, easiest found (gas phase, electronic energies; products apart; closed-shell steps only; from a machine-learned potential)

CC(=N)C(C)(O)C=O

| product | barrier (kcal/mol) | reaction energy (kcal/mol) |
|---|---|---|
| CC(=N)C(O)C(C)=O | 41.4 ± 0.6 | -5.3 ± 0.6 |
| CC(=N)[C@@]1(C)O[C@@H]1O | 53.9 ± 0.6 | 16.2 ± 0.6 |
| C=C1N[C@@H](O)[C@]1(C)O | 59.4 ± 0.6 | 16.9 ± 0.6 |
| C=C(C=O)C(C)=N.O | 73.7 ± 0.6 | 14.9 ± 0.6 |

CC(=O)C1(Cl)CCCOC1

| product | barrier (kcal/mol) | reaction energy (kcal/mol) |
|---|---|---|
| CC(=O)C1=COCCC1.Cl | 57.7 ± 0.7 | 9.6 ± 0.7 |
| CC(=O)C1=CCCOC1.Cl | 61.9 ± 0.7 | 16.2 ± 0.7 |
| CC(=O)[C@@H]1COCC[C@@H]1Cl | 67.0 ± 0.7 | 0.7 ± 0.7 |
| C=C(O)C1(Cl)CCCOC1 | 72.0 ± 0.7 | 13.0 ± 0.7 |
| C=CCC(Cl)(CO)C(C)=O | 82.6 ± 0.7 | 13.8 ± 0.7 |
| CC(=O)C(C)(Cl)CCC=O | 91.0 ± 2.1 | 1.6 ± 0.7 |
| CCCC(Cl)(C=O)C(C)=O | 91.8 ± 2.1 | 4.6 ± 0.7 |

C/N=C1/NCNO1

| product | barrier (kcal/mol) | reaction energy (kcal/mol) |
|---|---|---|
| CNC1=NCNO1 | 51.8 ± 0.5 | -5.7 ± 0.5 |

CCCC(=S)CNC

| product | barrier (kcal/mol) | reaction energy (kcal/mol) |
|---|---|---|
| C=C.C=C(S)CNC | 52.5 ± 0.6 | 28.8 ± 0.6 |
| CCC/C(S)=C\NC | 56.1 ± 0.6 | -0.6 ± 0.6 |
| C=CCC(S)CNC | 57.3 ± 0.6 | 6.3 ± 0.6 |
| CC/C=C(\S)CNC | 65.2 ± 0.6 | 1.4 ± 0.6 |